Computed barriers and reaction energies (electronic energies, gas phase; relative to separate molecules; machine-learned potential, ±0.4 kcal/mol)

reactant: S[CH2:1]C#[CH:2].[CH:3]#[N:4]
product: S[CH:1]=C=[CH:2][CH:3]=[NH:4]
bonds: broken C1–H5; formed C2–C3, H5–N4
reaction energy: -14.9 kcal/mol
barrier: 32.7 kcal/mol

reactant: S[CH2:1]C#[CH:2].[CH:3]#[N:4]
product: S[CH:1]=C=[CH:2][N:4]=[CH2:3]
bonds: broken C1–H5; formed C2–N4, H5–C3
reaction energy: -4.7 kcal/mol
barrier: 42.9 kcal/mol

reactant: C#CC[SH:1].[CH:2]#[N:3]
product: C#CC[S:1][CH:2]=[NH:3]
bonds: broken S1–H4; formed S1–C2, H4–N3
reaction energy: -11.4 kcal/mol
barrier: 53.0 kcal/mol

reactant: [CH2:1]([SH:2])[C:3]#[CH:4].[CH:5]#[N:6]
product: [CH2:1]1[C:3]([SH:2])=[CH:4][CH:5]=[N:6]1
bonds: broken C1–S2; formed C1–N6, S2–C3, C4–C5
reaction energy: -45.5 kcal/mol
barrier: 65.5 kcal/mol